Calculated reactions and barriers (electronic energies, gas phase; relative to separate molecules; products apart, ions in contact; closed-shell steps only)

reactant: C[S+](C)[CH2-:2].NC(=O)[CH2:1]Br
product: C[S+](C)[CH3:2].N/C([O-])=[CH:1]\Br
bonds: broken C1–H3; formed H3–C2
barrier: 11.2 ± 0.6 kcal/mol
reaction energy: 2.6 ± 0.6 kcal/mol

reactant: O=C(CBr)[NH2:1].[CH2-][S+:2](C)[CH3:3]
product: [CH2-][S+:2](C)[NH:1]C(=O)CBr.[CH4:3]
bonds: broken N1–H4, S2–C3; formed N1–S2, H4–C3
barrier: 49.7 ± 0.7 kcal/mol
reaction energy: -2.4 ± 0.6 kcal/mol

reactant: O=[C:1](CBr)[NH2:2].[CH2-][S+](C)[CH3:3]
product: [CH2-][S+](C)[CH2:3][C:1](=O)CBr.[NH3:2]
bonds: broken C1–N2, C3–H4; formed C1–C3, N2–H4
barrier: 71.8 ± 0.7 kcal/mol
reaction energy: 9.8 ± 0.6 kcal/mol


reactant: CCC1=C(SC)[NH:1]C=C[CH2:2]1
product: CCC1=C(SC)[NH2+:1]C=C[CH-:2]1
bonds: broken C2–H3; formed N1–H3
barrier: 54.1 ± 0.7 kcal/mol
reaction energy: 40.3 ± 0.7 kcal/mol

reactant: CCC1=C([S:1]C)[NH:2]C=CC1
product: CCC1=C([SH+:1]C)[N-:2]C=CC1
bonds: broken N2–H3; formed S1–H3
barrier: 60.8 ± 0.7 kcal/mol
reaction energy: 55.8 ± 0.7 kcal/mol

reactant: CC[C:1]1=C(SC)[NH:2][CH:3]=[CH:4]C1
product: CC[C@@:1]12C[C@@H:4]1[CH2:3][N:2]=C2SC
bonds: broken N2–H5; formed C1–C4, C3–H5
barrier: 72.8 ± 0.7 kcal/mol
reaction energy: 3.0 ± 0.7 kcal/mol

reactant: CC[C:1]1=[C:2](SC)[NH:3]C=[CH:4]C1
product: CC[C@:1]12C[C@H:4]1C=[N:3][C@H:2]2SC
bonds: broken N3–H5; formed C1–C4, C2–H5
barrier: 75.2 ± 0.7 kcal/mol
reaction energy: 10.1 ± 0.7 kcal/mol

reactant: CC[C:1]1=[C:2](SC)[NH:3]C=C[CH2:4]1
product: C(C=[CH2:4])=[NH:3].CC[C:1]#[C:2]SC
bonds: broken C1–C4, C2–N3
barrier: 80.5 ± 0.7 kcal/mol
reaction energy: 54.3 ± 0.7 kcal/mol

reactant: CC[C:1]1=C(SC)[NH:2]C=CC1
product: CC[CH:1]1CC=C[N:2]=C1SC
bonds: broken N2–H3; formed C1–H3
barrier: 87.9 ± 0.7 kcal/mol
reaction energy: -4.8 ± 0.7 kcal/mol


reactant: O=C1CC(=[CH2:1])[CH:2]([S:3][CH3:4])O1
product: O=C1CC([CH3:1])=[CH:2]O1.[S:3]=[CH2:4]
bonds: broken C2–S3, C4–H5; formed C1–H5
barrier: 42.9 ± 0.6 kcal/mol
reaction energy: 24.7 ± 0.6 kcal/mol

reactant: C=C1C[C:1](=O)[O:2][CH:3]1[S:4]C
product: C=C(C[C:1](=O)[S:4]C)[CH:3]=[O:2]
bonds: broken C1–O2, C3–S4; formed C1–S4
barrier: 45.0 ± 0.7 kcal/mol
reaction energy: 6.1 ± 0.6 kcal/mol

reactant: C[S:3][CH:2]1OC(=O)CC1=[CH2:1]
product: C[S:3][CH2:1]C1=[CH:2]OC(=O)C1
bonds: broken C2–S3; formed C1–S3
barrier: 57.5 ± 2.1 kcal/mol
reaction energy: -1.1 ± 0.6 kcal/mol

reactant: C=C1C[C:1](=O)[O:2][CH:3]1SC
product: C=C(C[CH:1]=O)[C:3](SC)=[O:2]
bonds: broken C1–O2, C3–H4; formed C1–H4
barrier: 75.8 ± 0.6 kcal/mol
reaction energy: 8.5 ± 0.6 kcal/mol

reactant: C=C1C(SC)OC(=[O:2])[CH2:1]1
product: C=C1C(SC)OC([OH:2])=[CH:1]1
bonds: broken C1–H3; formed O2–H3
barrier: 76.1 ± 0.6 kcal/mol
reaction energy: 16.6 ± 0.6 kcal/mol

reactant: C=C1C(SC)[O:3][C:2](=O)[CH2:1]1
product: C=C(C(SC)[OH:3])[CH:1]=[C:2]=O
bonds: broken C1–H4, C2–O3; formed O3–H4
barrier: 76.2 ± 0.6 kcal/mol
reaction energy: 27.4 ± 0.6 kcal/mol


reactant: C[C@@H](O)[C@@:1]1(C)N[C@@H](CF)[P:2]1[SH:3]
product: C[C@@H](O)[C@@H:1](C)N[C@@H](CF)[P:2]=[S:3]
bonds: broken C1–P2, S3–H4; formed C1–H4
barrier: 58.6 ± 0.8 kcal/mol
reaction energy: 3.2 ± 0.8 kcal/mol

reactant: C[C@@H](O)[C@@]1(C)N[C@@H:1](CF)[P:2]1[SH:3]
product: C[C@@H](O)[C@@](C)(N[CH2:1]CF)[P:2]=[S:3]
bonds: broken C1–P2, S3–H4; formed C1–H4
barrier: 59.4 ± 0.8 kcal/mol
reaction energy: 0.2 ± 0.8 kcal/mol

reactant: C[C@]1([C@@H:2]([CH3:1])[OH:3])N[C@@H](CF)P1S
product: C[C@]1([CH:2]=[CH2:1])N[C@@H](CF)P1S.[OH2:3]
bonds: broken C1–H4, C2–O3; formed O3–H4
barrier: 76.7 ± 0.8 kcal/mol
reaction energy: 16.3 ± 0.8 kcal/mol


reactant: CN[C:1]#CN(C)[OH:2]
product: CN[CH:1]=C=[N+](C)[O-:2]
bonds: broken O2–H3; formed C1–H3
barrier: 28.4 ± 0.5 kcal/mol
reaction energy: -4.0 ± 0.5 kcal/mol

reactant: C[NH:1]C#C[N:2](C)[OH:3]
product: C[N:1]=C=C=[N:2]C.[OH2:3]
bonds: broken N1–H4, N2–O3; formed O3–H4
barrier: 31.1 ± 0.5 kcal/mol
reaction energy: -24.0 ± 0.5 kcal/mol

reactant: CN[C:1]#C[N:2](C)[OH:3]
product: CN[C:1](=C=[N:2]C)[OH:3]
bonds: broken N2–O3; formed C1–O3
barrier: 34.7 ± 0.5 kcal/mol
reaction energy: -45.5 ± 0.5 kcal/mol

reactant: CN(O)C#[C:2][NH:1]C
product: CN(O)[C]/[CH:2]=[N:1]\C
bonds: broken N1–H3; formed C2–H3
barrier: 64.2 ± 0.6 kcal/mol
reaction energy: -3.1 ± 0.5 kcal/mol


reactant: C/C(Cl)=[C:1]1/C(=C(/F)[OH:3])[CH2:2]1
product: C/C(Cl)=[CH:1]\C(C(F)=[O:3])=[CH2:2]
bonds: broken C1–C2, O3–H4; formed C1–H4
barrier: 42.9 ± 2.1 kcal/mol
reaction energy: -45.5 ± 0.6 kcal/mol

reactant: C/C(Cl)=C1\C\C1=[C:1](\[OH:2])[F:3]
product: C/C(Cl)=C1\CC1=[C:1]=[O:2].[FH:3]
bonds: broken C1–F3, O2–H4; formed F3–H4
barrier: 51.2 ± 0.6 kcal/mol
reaction energy: 9.4 ± 0.6 kcal/mol